Calculated reactions, lowest barriers found (gas phase, electronic energies; relative to separate molecules; products apart, ions in contact; closed-shell steps only)

reaction, barrier, reaction energy (kcal/mol)
C[C@@H]1C[C@@](C)(O)[C@@H]1Br >> Br.C=C(O)[C@@H]1C[C@H]1C  60 ± 1  24 ± 1
C[C@@H]1C[C@@](C)(O)[C@@H]1Br >> C/C=C\Br.C=C(C)O  68 ± 2  21 ± 1
C[C@@H]1C[C@@](C)(O)[C@@H]1Br >> C=C1C[C@@H](C)[C@H]1Br.O  73 ± 1  18 ± 1
C[C@@H]1C[C@@](C)(O)[C@@H]1Br >> CC1=C[C@@H](C)[C@H]1Br.O  75 ± 1  17 ± 1
C[C@@H]1C[C@@](C)(O)[C@@H]1Br >> CC(=O)C(Br)C(C)C  76 ± 1  -14 ± 1
C[C@@H]1C[C@@](C)(O)[C@@H]1Br >> CC(=O)CC(C)CBr  77 ± 1  -15 ± 1
C[C@@H]1C[C@@](C)(O)[C@@H]1Br >> C/C(O)=C/Br.C=CC  85 ± 1  20 ± 1
O=CC1COCCO1 >> O=CCOC/C=C\O  65 ± 1  8 ± 1
O=CC1COCCO1 >> C1=COCCO1.C=O  74 ± 1  26 ± 1
O=CC1COCCO1 >> O=C/C=C\OCCO  88 ± 1  5 ± 1
O=CC1COCCO1 >> C[C@@H]1OC[C@H](C=O)O1  99 ± 1  -8 ± 1
O=CC1COCCO1 >> CC1(C=O)OCCO1  102 ± 1  -6 ± 1
O=CC1COCCO1 >> O[C@H]1[C@@H]2COC[C@H]1O2  106 ± 1  13 ± 1
CN(C)C(CO)CCC(=O)O >> CNC.O=C(O)C/C=C\CO  68 ± 1  22 ± 1
CN(C)C(CO)CCC(=O)O >> CNC.O=C(O)C/C=C/CO  68 ± 1  21 ± 1
CN(C)C(CO)CCC(=O)O >> CCC(CO)N(C)C.O=C=O  81 ± 1  -3 ± 1
CN(C)C(CO)CCC(=O)O >> C=O.CN(C)CCCC(=O)O  95 ± 1  19 ± 1
CN(C)C(CO)CCC(=O)O >> CN(C)C(CO)CCO.[C-]#[O+]  108 ± 1  27 ± 1
O=[N+]([O-])CCCO >> C=CCO.O=NO  53 ± 1  21 ± 1
O=[N+]([O-])CCCO >> O=NOCCCO  64 ± 1  3 ± 1
O=[N+]([O-])CCCO >> C=C.C=O.O=NO  66 ± 1  41 ± 1
O=[N+]([O-])CCCO >> [O-]/[N+](O)=C\CCO  67 ± 1  13 ± 1
O=[N+]([O-])CCCO >> [O-]/[N+](O)=C/CCO  71 ± 1  15 ± 1
C=C(C)O[C@@H](C)C[C@@H](N)Br >> C=C(C)OC(C)CC=[NH2+].[Br-]  25 ± 1  12 ± 1
NCC#C[SiH3].NCSC=S >> NC=C=C([SiH3])C(S)SCN  32 ± 1  -8 ± 1
NCC#C[SiH3].NCSC=S >> NCSCSC(=C=[SiH2])CN  40 ± 1  7 ± 1
NCC#C[SiH3].NCSC=S >> NCS/C(CN)=C(/[SiH3])C=S  40 ± 1  -23 ± 1
NCC#C[SiH3].NCSC=S >> NCSC(S)C(=C=[SiH2])CN  42 ± 1  9 ± 1
NCC#C[SiH3].NCSC=S >> NC/C(=C\[SiH3])NCSC=S  49 ± 1  -26 ± 1